Calculated reactions (gas phase, no zero-point energy; relative to separate molecules; closed-shell steps only; from a machine-learned potential)

Start: FC#CSC1=CCSS1
→ FC1=[C-][S+]=C2SSCC12: barrier 1.48 ± 0.03 eV
→ F/C=[C-]/[S+]=c1\ccss1: barrier 1.84 ± 0.03 eV
→ FC#CSC(=S)C1CS1: barrier 2.38 ± 0.09 eV
→ FC#CSC(=S)CC=S: barrier 2.77 ± 0.09 eV
→ FC#CSC(=S)/C=C\S: barrier 2.79 ± 0.03 eV


Start: N=CC(Cl)CCCl
→ Cl.N=C/C=C/CCl: barrier 2.73 ± 0.02 eV
→ C=CC(Cl)C=N.Cl: barrier 2.73 ± 0.02 eV
→ C=CCl.N/C=C\Cl: barrier 2.93 ± 0.02 eV
→ N=C(Cl)CCCCl: barrier 3.30 ± 0.02 eV
→ N=CCC(Cl)CCl: barrier 3.31 ± 0.02 eV
→ Cl.N=C=CCCCl: barrier 3.39 ± 0.02 eV
→ NC1[C@H](Cl)C[C@H]1Cl: barrier 4.16 ± 0.02 eV
→ C#N.ClCCCCl: barrier 4.50 ± 0.09 eV


Start: N=CC(N)(O)N=O
→ N=CC(N)=O.N=O: barrier 1.27 ± 0.09 eV
→ N=CC([NH3+])([O-])N=O: barrier 1.58 ± 0.02 eV
→ N.N=CC(=O)N=O: barrier 1.63 ± 0.02 eV
→ [NH+]#CC(N)(O)N[O-]: barrier 2.47 ± 0.03 eV
→ N=CC(=N)N=O.O: barrier 2.66 ± 0.02 eV


Start: CC(=O)COC(C)(CS)NN
→ C=S.CC(=O)COC(C)NN: barrier 3.48 ± 0.03 eV
→ COC(C)(CS)N(N)C(C)=O: barrier 3.55 ± 0.03 eV
→ C.CC(=O)CO/C(CS)=N\N: barrier 4.41 ± 0.03 eV


Start: CC(N)(OCCO)C(=N)CBr
→ C/C(N)=C(\N)CBr.O=CCO: barrier 1.93 ± 0.03 eV
→ CC(=N)C(=N)CBr.OCCO: barrier 2.44 ± 0.03 eV
→ CC(N)(OCCO)/C(N)=C/Br: barrier 3.05 ± 0.03 eV
→ C=C(OCCO)C(=N)CBr.N: barrier 3.59 ± 0.03 eV
→ C=O.COC(C)(N)C(=N)CBr: barrier 4.11 ± 0.03 eV
→ C.N=C(CBr)C(=N)OCCO: barrier 4.35 ± 0.03 eV


Start: CCC(Cl)ON.FC1C=NOC1
→ CC[C@H](Cl)ON[C@@H]1NOC[C@H]1F: barrier 2.22 ± 0.04 eV